Calculated reactions (gas phase, no zero-point energy; relative to separate molecules; from a machine-learned potential, ±0.8 kcal/mol)

reaction, barrier (kcal/mol)
NB1CC=C1Cl.S=C1SCS1>>NB1C=CC1(Cl)SC1SCS1  33.5
NB1CC=C1Cl.S=C1SCS1>>NB1SCSC(=S)C/C=C\1Cl  43.4